Calculated reactions (gas phase, no zero-point energy; relative to the pair in contact; products in contact; machine-learned potential)

reactant: CO[CH2:1][O:2]Cc1ccc(F)cc1.[Br-:3]
product: CO[CH2:1][Br:3].Fc1ccc(C[O-:2])cc1
bonds: broken C1–O2; formed C1–Br3
reaction energy: 42 ± 1 kcal/mol
barrier: 48 ± 1 kcal/mol

reactant: CO[CH2:1][O:2][CH2:3]c1ccc(F)cc1.[Br-]
product: CO[CH:1]=[O:2].Fc1ccc([CH3:3])cc1.[Br-]
bonds: broken C1–H4, O2–C3; formed C3–H4
reaction energy: -19 ± 1 kcal/mol
barrier: 76 ± 2 kcal/mol

reactant: COC[O:1][CH2:2]C1CC1.[Br-:3]
product: C1CC1[CH2:2][Br:3].COC[O-:1]
bonds: broken O1–C2; formed C2–Br3
reaction energy: 38 ± 1 kcal/mol
barrier: 43 ± 1 kcal/mol

reactant: COC[O:1][CH2:2][CH:3]1C[CH2:4]1.[Br-:5]
product: C([CH:3]=[CH2:2])[CH2:4][Br:5].COC[O-:1]
bonds: broken O1–C2, C3–C4; formed C4–Br5
reaction energy: 28 ± 1 kcal/mol
barrier: 78 ± 2 kcal/mol

reactant: COCO[CH2:1][CH:2]1[CH2:3][CH2:4]1.[Br-:5]
product: COCO[CH2-:1].[CH:2](=[CH2:3])[CH2:4][Br:5]
bonds: broken C1–C2, C3–C4; formed C4–Br5
reaction energy: 84 ± 1 kcal/mol
barrier: 93 ± 1 kcal/mol

reactant: COCOC[NH:1]C(C)=[O:2].[Br-]
product: COCOC/[N:1]=C(/C)[OH:2].[Br-]
bonds: broken N1–H3; formed O2–H3
reaction energy: 19 ± 1 kcal/mol
barrier: 53 ± 1 kcal/mol

reactant: CO[CH2:2][O:1]CNC(C)=O.[Br-:3]
product: CC(=O)NC[O-:1].CO[CH2:2][Br:3]
bonds: broken O1–C2; formed C2–Br3
reaction energy: 50 ± 1 kcal/mol
barrier: 57 ± 1 kcal/mol

reactant: COCO[CH2:1][NH:2]C(C)=O.[Br-:3]
product: CC([O-])=[NH:2].COCO[CH2:1][Br:3]
bonds: broken C1–N2; formed C1–Br3
reaction energy: 51 ± 1 kcal/mol
barrier: 82 ± 1 kcal/mol

reactant: COCOC[CH2:1][F:2].[Br-:3]
product: COCOC[CH2:1][Br:3].[F-:2]
bonds: broken C1–F2; formed C1–Br3
reaction energy: 22 ± 1 kcal/mol
barrier: 33 ± 1 kcal/mol

reactant: FCCOC[O:2][CH3:1].[Br-:3]
product: FCCOC[O-:2].[CH3:1][Br:3]
bonds: broken C1–O2; formed C1–Br3
reaction energy: 36 ± 1 kcal/mol
barrier: 39 ± 1 kcal/mol

reactant: CO[CH2:1][O:2]CCF.[Br-:3]
product: CO[CH2:1][Br:3].FCC[O-:2]
bonds: broken C1–O2; formed C1–Br3
reaction energy: 40 ± 1 kcal/mol
barrier: 45 ± 1 kcal/mol

reactant: COC[O:1][CH2:2]CF.[Br-:3]
product: COC[O-:1].FC[CH2:2][Br:3]
bonds: broken O1–C2; formed C2–Br3
reaction energy: 35 ± 1 kcal/mol
barrier: 49 ± 1 kcal/mol

reactant: COCO[CH2:1][O:2]C(F)(F)F.[Br-:3]
product: COCO[CH2:1][Br:3].FC(F)(F)[O-:2]
bonds: broken C1–O2; formed C1–Br3
reaction energy: 7 ± 1 kcal/mol
barrier: 18 ± 1 kcal/mol

reactant: CO[CH2:3][O:2][CH2:1][O:4]C(F)(F)F.[Br-:5]
product: CO[CH2:3][Br:5].FC(F)(F)[O-:4].[CH2:1]=[O:2]
bonds: broken C1–O4, O2–C3; formed C3–Br5
reaction energy: 13 ± 1 kcal/mol
barrier: 35 ± 1 kcal/mol

reactant: FC(F)(F)[O:6][CH2:1][O:2][CH2:3][O:4][CH3:5].[Br-:7]
product: FC(F)(F)[O-:6].[CH2:1]=[O:2].[CH2:3]=[O:4].[CH3:5][Br:7]
bonds: broken C1–O6, O2–C3, O4–C5; formed C5–Br7
reaction energy: 20 ± 1 kcal/mol
barrier: 42 ± 1 kcal/mol

reactant: COC[O:2][CH2:1]OC(F)(F)F.[Br-:3]
product: COC[O-:2].FC(F)(F)O[CH2:1][Br:3]
bonds: broken C1–O2; formed C1–Br3
reaction energy: 50 ± 1 kcal/mol
barrier: 59 ± 1 kcal/mol

reactant: COCOCO[C:1](F)(F)[F:2].[Br-:3]
product: COCOCO[C:1](F)(F)[Br:3].[F-:2]
bonds: broken C1–F2; formed C1–Br3
reaction energy: 44 ± 1 kcal/mol
barrier: 63 ± 1 kcal/mol

reactant: CC(C)(C)COC[O:2][CH3:1].[Br-:3]
product: CC(C)(C)COC[O-:2].[CH3:1][Br:3]
bonds: broken C1–O2; formed C1–Br3
reaction energy: 42 ± 1 kcal/mol
barrier: 45 ± 1 kcal/mol

reactant: COC[O:1][CH2:2]C(C)(C)C.[Br-:3]
product: CC(C)(C)[CH2:2][Br:3].COC[O-:1]
bonds: broken O1–C2; formed C2–Br3
reaction energy: 41 ± 1 kcal/mol
barrier: 54 ± 1 kcal/mol